Calculated relative energies of isomers, kcal/mol (gas phase, no zero-point energy; best shapes found; ±0.5 kcal/mol)

isomer,energy
CC1OC=CC(=O)O1,0
C#CC(O)OC(C)=O,30
C=C=C(O)OC(C)=O,33
CC1OC=C=C(O)O1,58

---

isomer,energy
C/N=C1\BC1=C=O,0
BC1=NCC1=C=O,7
BC(=C=C=O)N=C,11

---

isomer,energy
C/C(O)=N\NC=O,0
CC1(O)NN=CO1,5
C/C(O)=N\N=C\O,6
CC1(O)N=NCO1,13
C/C(O)=[NH+]\N=C/[O-],15

---

isomer,energy
C#CCCC(=O)C(=O)O,0
O=C1CC=C=CC1(O)O,25
O=C1CC=C=COC1O,29